Lowest calculated barriers found (gas phase, electronic energies; products apart, ions in contact; machine-learned potential)

# CCC(CS)CC(=O)OC

| product | barrier (eV) | reaction energy (eV) | kind |
|---|---|---|---|
| CC[C@@H]1CS[C@@](O)(OC)C1 | 1.76 ± 0.03 | 0.39 ± 0.03 |  |
| C=C(CC)CC(=O)OC.S | 3.06 ± 0.03 | 0.84 ± 0.03 | loss of hydrogen sulfide |
| C=S.CCCCC(=O)OC | 3.56 ± 0.03 | 1.15 ± 0.03 |  |
| CO[C@@]1(O)CC[C@H](CS)C1 | 3.81 ± 0.03 | 0.45 ± 0.03 |  |
| CCC(COC)CC(=O)S | 3.83 ± 0.03 | 0.61 ± 0.03 |  |
| CCC(C)CSC(=O)OC | 3.85 ± 0.03 | -0.06 ± 0.03 |  |


# C=C/C(=N/C(F)=C(/C)Cl)NN

| product | barrier (eV) | reaction energy (eV) | kind |
|---|---|---|---|
| C=C[C-](/N=C(/F)C(C)Cl)[NH+]=N | 0.93 ± 0.03 | 0.32 ± 0.03 | [1,6] hydrogen shift |


# ClOC12CCC=C1N2

| product | barrier (eV) | reaction energy (eV) | kind |
|---|---|---|---|
| O=C1CCC=C=[NH+]1.[Cl-] | 0.24 ± 0.02 | -1.64 ± 0.09 | loss of chloride |